Computed barriers for different R in [R]C(O)C=CC=O ([1,5] hydrogen shift) (gas phase, no zero-point energy; lowest routes found; machine-learned potential, ±1.9 kJ/mol)

R = propynyl: CC#CC(O)/C=C\C=O → CC#C/C(O)=C\C=C/O

barrier, reaction energy (kJ/mol)
R = trimethylsilyl, 108, 10
R = methoxycarbonyl, 112, -11
R = propynyl, 128, -19
R = 2-furyl, 132, -13
R = 4-methylphenyl, 139, -4
R = cyclobutyl, 139, 4
R = allyl, 145, 6
R = methylsulfinyl, 154, 16
R = bromo, 160, 27